Easiest reactions found, calculated (gas phase, no zero-point energy; reactants and products apart; closed-shell steps only; ±3 kJ/mol)

Reactions of FC1=NC1Cl.OOC(O)CS

| product | barrier (kJ/mol) | reaction energy (kJ/mol) | kind |
|---|---|---|---|
| OO[C@@H](O)CS[C@@]1(F)N[C@H]1Cl | 147 | -130 | addition |
| F.OO[C@@H](CS)OC1=N[C@@H]1Cl | 181 | -42 |  |


Reactions of C=C1CCC(/C=C/CC)=N1

| product | barrier (kJ/mol) | reaction energy (kJ/mol) | kind |
|---|---|---|---|
| CC/C=C/C1=CCC(C)=N1 | 319 | -7 | [1,5] hydrogen shift |
| C=C=NC(=C\C)/C=C/CC | 420 | 129 |  |